Isomers, calculated energies in kcal/mol (electronic energies, gas phase; best shapes found)

isomer,energy
CC(=C=O)CO,0.0
O=C1CC1CO,20.5 ± 0.3
C=C=C(O)CO,21.9 ± 0.2
OCC1=C(O)C1,41.9 ± 0.2

isomer,energy
CC(C)NCC#N,0.0
CC1CC(=N)CN1,0.4 ± 0.5
CC1(C)NCC1=N,18.0 ± 0.5
CC1(C)N[C]CN1,31.5 ± 0.5

isomer,energy
BCC(=N)C(C)[SiH2]O,0.0
BC/C(N)=C(\C)[SiH2]O,3.9 ± 0.6
[BH3-]CC(=[NH2+])C(=C)[SiH2]O,21.7 ± 0.6

isomer,energy
C=C1OC=NCC1C,0.0
C[C@@H]1C=N[C@@H]2O[C@]12C,11.3 ± 0.6
C=C=C(C)CNC=O,11.4 ± 0.6
C[C@@H]1C=N[C@H]2O[C@@]12C,11.5 ± 0.6
[C-]#[N+]CC(C)C(=C)O,16.3 ± 0.6
C=C=C(C)C/N=C\O,25.7 ± 0.6
C=CC(=C)OCN=C,29.4 ± 0.6

isomer,energy
CC1=NCOC1CCO,0.0
C=NC(C)C(=O)CCO,6.9 ± 0.6
CC1=C(CCO)OCN1,10.9 ± 0.6
C=N/C(C)=C(/O)CCO,12.1 ± 0.6
C[C@@H]1C(=O)[C@H](CO)N1C,16.8 ± 0.6
C=NC(C)/C(O)=C/CO,18.1 ± 0.6
C=N[C@@H](C)[C@@]1(O)CCO1,19.7 ± 0.6

isomer,energy
CC1=COC(N)(F)C1=O,0.0
C=C(C=O)O/C=C(\N)F,37.4 ± 0.7
C=C(C=O)O/C=C(/N)F,40.6 ± 0.7
C=C=COC(N)(F)C=O,49.3 ± 0.7